Calculated reaction path (gas phase, no zero-point energy; ±0.6 kcal/mol)

O=C1CNOC(O)C1=O → O=C=C(O)CNOC=O

Start (Å)
O 1.13 1.83 -1.47
C 0.77 0.89 -0.81
C 1.63 0.22 0.25
N 0.88 -0.58 1.20
O 0.07 -1.51 0.46
C -1.03 -0.88 -0.11
O -1.85 -0.39 0.93
C -0.64 0.29 -1.01
O -1.41 0.75 -1.81
H 2.18 0.99 0.79
H 2.35 -0.42 -0.25
H 0.22 -0.02 1.73
H -1.54 -1.65 -0.70
H -2.59 0.09 0.53

Saddle point (Å), 33.6 kcal/mol above the start
O -0.23 1.80 -0.17
C 0.39 0.80 -0.70
C 1.46 0.08 0.07
N 0.89 -0.62 1.24
O -0.12 -1.47 0.72
C -1.16 -0.76 0.16
O -1.68 0.23 0.79
C -0.32 0.00 -1.60
O -0.69 -0.45 -2.61
H 2.17 0.82 0.45
H 1.98 -0.65 -0.54
H 0.40 0.07 1.81
H -1.80 -1.43 -0.40
H -1.11 1.17 0.50

Product (Å), 5.5 kcal/mol from the start
O -0.23 1.89 -0.29
C 0.39 0.77 -0.82
C 1.37 0.02 0.01
N 0.81 -0.63 1.20
O -0.19 -1.57 0.75
C -1.44 -1.10 0.77
O -1.79 -0.01 1.13
C 0.13 0.41 -2.07
O -0.07 0.10 -3.17
H 2.12 0.70 0.41
H 1.88 -0.75 -0.58
H 0.27 0.08 1.72
H -2.11 -1.89 0.42
H -0.96 1.57 0.26

Bond lengths, start to saddle to product (Å; atoms in order): C6–C8 1.53, 2.10, 3.58; O7–H14 0.96, 1.14, 1.99; O1–H14 4.57, 1.27, 0.97


CP(N)C(F)(Br)OC=S → CP(=[NH2+])=C([O-])F.S=CBr

Start (Å)
C 2.33 -0.02 -0.31
P 1.01 0.57 0.81
N 0.81 -0.82 1.74
C -0.41 0.39 -0.42
F -0.47 -0.83 -1.02
Br -0.23 1.72 -1.85
O -1.59 0.59 0.30
C -2.76 0.46 -0.37
S -4.18 0.59 0.36
H 2.08 -0.99 -0.76
H 3.23 -0.12 0.29
H 2.51 0.70 -1.10
H 0.22 -0.72 2.54
H 0.65 -1.70 1.27
H -2.64 0.27 -1.43

Saddle point (Å), 39.3 kcal/mol above the start
C 2.16 0.01 -0.37
P 0.95 0.42 0.93
N 1.14 -0.95 1.90
C -0.60 -0.05 -0.01
F -0.50 -0.98 -0.99
Br -0.64 1.93 -1.53
O -1.74 0.08 0.48
C -2.79 0.81 -0.84
S -3.92 1.72 -0.31
H 2.06 -1.02 -0.71
H 3.15 0.15 0.06
H 2.04 0.69 -1.21
H 0.67 -0.93 2.79
H 1.12 -1.87 1.48
H -2.58 0.08 -1.60

Product (Å), -3.4 kcal/mol from the start
C 1.75 -0.54 -0.17
P 0.57 0.12 1.05
N 1.08 -0.66 2.45
C -0.85 -0.95 0.53
F -1.22 -0.69 -0.76
Br -0.08 2.53 -2.12
O -1.46 -1.76 1.16
C -1.90 2.00 -2.21
S -3.15 2.96 -1.98
H 1.85 -1.62 -0.11
H 2.72 -0.08 0.02
H 1.43 -0.26 -1.17
H 0.74 -0.25 3.31
H 1.01 -1.67 2.49
H -1.97 0.94 -2.44

Changing bonds at start, saddle and product (Å; atoms numbered as listed): C4–Br6 1.96, 2.50, 4.44; O7–C8 1.36, 1.84, 5.06; Br6–C8 3.19, 2.53, 1.90